Calculated reactions (gas phase, no zero-point energy; relative to separate molecules; from a machine-learned potential)

reactant: C[C@H](Br)O[C@](C)(CF)N(C)C
product: CC=O.CN(C)C(C)(Br)CF
barrier: 80 ± 3 kJ/mol

reactant: C[C@H](Br)O[C@](C)(CF)N(C)C
product: Br.C=COC(C)(CF)N(C)C
barrier: 134 ± 3 kJ/mol

reactant: C[C@H](Br)O[C@](C)(CF)N(C)C
product: CC(=O)CF.CC(Br)N(C)C
barrier: 311 ± 3 kJ/mol

---

reactant: C/N=C(\F)CCl.FC(Cl)=C1CC1
product: C=N[C@](F)(CCl)[C@](F)(Cl)C1CC1
barrier: 142 ± 4 kJ/mol

reactant: C/N=C(\F)CCl.FC(Cl)=C1CC1
product: C=N[C@](F)(CCl)C1([C@H](F)Cl)CC1
barrier: 150 ± 4 kJ/mol

reactant: C/N=C(\F)CCl.FC(Cl)=C1CC1
product: C=N[C@](F)(CCl)C1([C@@H](F)Cl)CC1
barrier: 159 ± 4 kJ/mol

---

reactant: CN1CC1(C)C(=O)CS
product: CN1C[C@]1(C)[C@@]1(O)CS1
barrier: 145 ± 3 kJ/mol

reactant: CN1CC1(C)C(=O)CS
product: C=NC/C(C)=C(\O)CS
barrier: 155 ± 3 kJ/mol

reactant: CN1CC1(C)C(=O)CS
product: C=C(CNC)C(=O)CS
barrier: 269 ± 3 kJ/mol

reactant: CN1CC1(C)C(=O)CS
product: CN1CC1(C)/C(O)=C/S
barrier: 282 ± 3 kJ/mol

reactant: CN1CC1(C)C(=O)CS
product: C=S.CN1CC1(C)C=O
barrier: 323 ± 9 kJ/mol

---

reactant: CCCC(C)(CN)SC=O
product: C=C(CN)CCC.OC=S
barrier: 208 ± 3 kJ/mol

reactant: CCCC(C)(CN)SC=O
product: CCCC(C)(C=N)SCO
barrier: 218 ± 3 kJ/mol

reactant: CCCC(C)(CN)SC=O
product: CCCC(C)CN.O=C=S
barrier: 285 ± 3 kJ/mol

reactant: CCCC(C)(CN)SC=O
product: CC=O.CCCC(=S)CN
barrier: 360 ± 3 kJ/mol

reactant: CCCC(C)(CN)SC=O
product: C=N.CCCC(C)SC=O
barrier: 431 ± 3 kJ/mol

---

reactant: C=C=C1NNS1
product: C=C=C([S-])[NH+]=N
barrier: 87 ± 9 kJ/mol

reactant: C=C=C1NNS1
product: C=C=C=[NH+]N[S-]
barrier: 112 ± 2 kJ/mol

---

reactant: O=N[C@]1(S)N=NC[C@H]1S
product: O=[NH+][C@]1([S-])N=NC[C@H]1S
barrier: 106 ± 3 kJ/mol

reactant: O=N[C@]1(S)N=NC[C@H]1S
product: N#N.SC1=NOCC1S
barrier: 114 ± 9 kJ/mol

reactant: O=N[C@]1(S)N=NC[C@H]1S
product: O=N[C@]1([S-])[NH+]=NC[C@H]1S
barrier: 138 ± 3 kJ/mol

reactant: O=N[C@]1(S)N=NC[C@H]1S
product: ON1S[C@]12N=NC[C@H]2S
barrier: 164 ± 9 kJ/mol

reactant: O=N[C@]1(S)N=NC[C@H]1S
product: N=O.SC1=C(S)N=NC1
barrier: 171 ± 3 kJ/mol

reactant: O=N[C@]1(S)N=NC[C@H]1S
product: O=NC1=NN=CC1S.S
barrier: 223 ± 3 kJ/mol